Calculated relative energies of isomers, eV (electronic energies, gas phase; best shapes found; from a machine-learned potential, ±0.03 eV)

| isomer | energy |
|---|---|
| C=C(N)C(CCS)C(=O)O | 0.00 |
| C=C(N)C(C)C(O)(O)C=S | 0.97 |
| C=C(N)[C@@H]1C[C@@H](S)C1(O)O | 0.98 |

| isomer | energy |
|---|---|
| C#CC(=N)C(=C)F | 0.00 |
| C#CC1=C(F)CN1 | 0.89 |
| C=C=C1NC=C1F | 1.05 |